Loss of carbon monoxide, calculated barrier and reaction energy (electronic energies, gas phase; products apart; closed-shell steps only)

barrier, reaction energy in kcal/mol
C#CN(C=O)C(C)(F)Cl>>C=C=NC(C)(F)Cl.[C-]#[O+]  45.0 ± 0.6  -8.7 ± 0.6
O=[N+]=C=C[O-]>>[C-]#[N+]O.[C-]#[O+]  43.9 ± 0.4  12.7 ± 0.4
C/C=C(/CC)C(=O)Cl>>C/C=C(\Cl)CC.[C-]#[O+]  63.0 ± 0.6  9.2 ± 0.6
C#CC(=O)C(=C=O)/C=N/C>>C#CC(=C=O)/C=N/C.[C-]#[O+]  86.6 ± 0.7  7.3 ± 0.7
C/C=N\C(=C=O)CC(C)C>>C=C/N=C/CC(C)C.[C-]#[O+]  58.2 ± 0.7  -3.6 ± 0.7
C[C@@]1(O)OCNC(=O)[C@@]1(C)Cl>>C[C@@]1(Cl)NCO[C@@]1(C)O.[C-]#[O+]  113.7 ± 2.1  15.1 ± 0.8